Calculated start, saddle point and product (gas phase, electronic energies; from a machine-learned potential, ±0.013 eV)

C=C(O)CC(C)C → CC(=O)CC(C)C ([1,3] hydrogen shift)

Start (Å)
C 2.23 1.20 -0.88
C 1.07 0.60 -1.17
O 0.92 -0.30 -2.19
C -0.21 0.79 -0.43
C -0.77 -0.49 0.18
C 0.20 -1.10 1.19
C -2.11 -0.21 0.84
H 3.12 1.01 -1.46
H 2.29 1.89 -0.06
H 1.76 -0.40 -2.64
H -0.95 1.20 -1.12
H -0.05 1.54 0.36
H -0.92 -1.21 -0.63
H -0.20 -2.03 1.60
H 0.38 -0.41 2.02
H 1.17 -1.32 0.73
H -2.55 -1.12 1.25
H -2.00 0.50 1.66
H -2.82 0.21 0.12

Saddle point (Å), 2.48 eV above the start
C 2.36 1.03 -1.06
C 1.06 0.48 -1.17
O 1.07 -0.45 -2.07
C -0.19 0.76 -0.42
C -0.84 -0.50 0.18
C 0.08 -1.13 1.21
C -2.19 -0.15 0.79
H 2.66 1.55 -1.97
H 2.70 1.50 -0.15
H 2.32 -0.20 -1.89
H -0.88 1.23 -1.13
H 0.01 1.49 0.37
H -0.98 -1.20 -0.64
H -0.36 -2.04 1.62
H 0.26 -0.44 2.04
H 1.05 -1.39 0.78
H -2.66 -1.04 1.21
H -2.07 0.58 1.59
H -2.86 0.28 0.05

Product (Å), -0.49 eV from the start
C 2.35 1.09 -1.35
C 1.25 0.09 -1.11
O 1.32 -1.05 -1.53
C 0.06 0.58 -0.33
C -0.89 -0.51 0.16
C -0.24 -1.35 1.25
C -2.19 0.11 0.65
H 1.94 2.07 -1.59
H 2.93 1.19 -0.44
H 3.00 0.74 -2.15
H -0.47 1.29 -0.98
H 0.42 1.18 0.52
H -1.11 -1.16 -0.69
H -0.91 -2.14 1.57
H -0.01 -0.73 2.12
H 0.69 -1.81 0.90
H -2.88 -0.67 1.00
H -2.00 0.78 1.49
H -2.69 0.68 -0.13

Changing bonds at start, saddle and product (Å; atoms numbered as listed): O3–H10 0.96, 1.29, 2.53; C1–H10 2.42, 1.48, 1.09